Isomers by computed energy, kcal/mol (gas phase, electronic energies; best shapes found; from a machine-learned potential, ±0.5 kcal/mol)

NC1=NC=NC1O < N=C/N=C\C(N)=O < N[C@]12NC=N[C@H]1O2
0.0, 4.5, 21.1

---

O=C(O)Cc1cc(=O)cco1 < C=CO/C(C=C=O)=C\C(=O)O < O=C1CC2=CC(=O)C(CO2)O1
0.0, 39.1, 52.1